Computed reactions and their energies (gas phase, no zero-point energy; products apart; closed-shell steps only)

B[C@:1]1([CH:2]=O)O[C@@H]2C(=[CH:3]2)[C:4]1=O>>B[C:1](OC1C(=[C:4]=O)[CH2:3]1)=[C:2]=O
broken C1–C4, C2–H5; formed C3–H5
ΔE -21 ± 1 kcal/mol

COC1=C[CH:1](O)[C:2](C#N)=[N:3][O:4]1>>COC(/C=[CH:1]\O)=[O:4].N#C[C:2]#[N:3]
broken C1–C2, N3–O4
ΔE -40 ± 1 kcal/mol

COC1=CC([OH:1])C([C:2]#[N:3])=NO1>>COC1=CC2C(=NO1)[C:2](=[NH:3])[O:1]2
broken O1–H4; formed O1–C2, N3–H4
ΔE 23 ± 1 kcal/mol

C/C(=C1\C[N:2]1C)[BH2:1]>>CC1=C2C[N+:2]2(C)[BH2-:1]1
formed B1–N2
ΔE 20 ± 1 kcal/mol

B/C(=C1/[CH2:2][N:3]1C)[CH3:1]>>BC(/C([CH3:2])=[N:3]\C)=[CH2:1]
broken C1–H4, C2–N3; formed C2–H4
ΔE -20 ± 1 kcal/mol

NC1=C2[NH:1][C@@H:2]2N[C@]1(O)Cl>>NC1=C([NH-:1])[CH:2]=[NH+]C1(O)Cl
broken N1–C2
ΔE -29 ± 2 kcal/mol

NC1=C2N[C@@H]2[NH:1][C@@:2]1(Cl)[OH:3]>>N/C(=C1\NC1[NH2:1])[C:2](Cl)=[O:3]
broken N1–C2, O3–H4; formed N1–H4
ΔE -39 ± 1 kcal/mol

N[C:1]1=[C:2]2N[C@@H]2N[C@:3]1([OH:4])[Cl:5]>>N[C@@:1]1([Cl:5])[C@@H:2]2N[C@@H]2N[C:3]1=[O:4]
broken C3–Cl5, O4–H6; formed C1–Cl5, C2–H6
ΔE -65 ± 1 kcal/mol

N[C:1]1=C2N[C@@H]2N[C@@:2]1(Cl)[OH:3]>>N/[CH:1]=C1\NC1N[C:2](Cl)=[O:3]
broken C1–C2, O3–H4; formed C1–H4
ΔE -41 ± 1 kcal/mol

C[Si](C)(C)C/C(=N/[OH:1])[CH2:2][OH:3]>>C[Si](C)(C)CC(N=[O:1])=[CH2:2].[OH2:3]
broken O1–H4, C2–O3; formed O3–H4
ΔE 25 ± 1 kcal/mol

C[Si](C)(C)C/C(CO)=[N:1]/[OH:2]>>C[Si](C)(C)C/C(CO)=[NH+:1]/[O-:2]
broken O2–H3; formed N1–H3
ΔE 8 ± 1 kcal/mol

C[Si](C)(C)C/[C:1](=N/O)[CH2:2][OH:3]>>C[Si](C)(C)C/[CH:1]=N/O.[CH2:2]=[O:3]
broken C1–C2, O3–H4; formed C1–H4
ΔE 23 ± 1 kcal/mol

CC/[C:1](C[C:3](C)=[CH2:4])=N/[OH:2]>>CC[C:1]1(N=[O:2])C[C:3]1(C)[CH3:4]
broken O2–H5; formed C1–C3, C4–H5
ΔE 20 ± 1 kcal/mol

CC/C(C[C:2](C)=[CH2:3])=N/[OH:1]>>CCC1=N[O:1][C:2](C)([CH3:3])C1
broken O1–H4; formed O1–C2, C3–H4
ΔE -15 ± 1 kcal/mol

CC/C(C[C:2](C)=[CH2:3])=N/[OH:1]>>CCC1=N[O:1][CH2:3][CH:2](C)C1
broken O1–H4; formed O1–C3, C2–H4
ΔE -7 ± 1 kcal/mol

C=C(C)[CH2:2]/[C:1](CC)=N\[OH:3]>>C=C(C)[CH3:2].CC[C:1]#[N+][O-:3]
broken C1–C2, O3–H4; formed C2–H4
ΔE 32 ± 1 kcal/mol

C[Si](C)(C)C/C(c1ccncc1)=[N:1]\[OH:2]>>C[Si](C)(C)C/C(c1ccncc1)=[NH+:1]\[O-:2]
broken O2–H3; formed N1–H3
ΔE 10 ± 1 kcal/mol

C[Si](C)(C)[CH2:2]/[C:1](=N\[OH:3])c1ccncc1>>C[Si](C)(C)[CH3:2].c1cc([C:1]#[N+][O-:3])ccn1
broken C1–C2, O3–H4; formed C2–H4
ΔE 36 ± 1 kcal/mol

C[C@@H]1N2C[NH:1][C@@H:2]([F:3])O[C@]12N>>C[C@@H]1N2C[N:1]=[CH:2]O[C@]12N.[FH:3]
broken N1–H4, C2–F3; formed F3–H4
ΔE 8 ± 1 kcal/mol

C[C@@H:1]1N2CN[C@@H](F)O[C@@:2]21[NH2:3]>>C[CH2:1]N1CNC(F)O[C:2]1=[NH:3]
broken C1–C2, N3–H4; formed C1–H4
ΔE -24 ± 1 kcal/mol

C[C@@H]1[N:1]2CN[C@@H](F)O[C@:2]12[NH2:3]>>C[C@@H]1[NH:1]CN[C@@H](F)O[C:2]1=[NH:3]
broken N1–C2, N3–H4; formed N1–H4
ΔE -19 ± 1 kcal/mol

N#CC(=S)[CH:1]([OH:2])[NH:3]OCC=N>>N#CC(=S)[CH:1]=[O:2].N=CCO[NH2:3]
broken C1–N3, O2–H4; formed N3–H4
ΔE 19 ± 1 kcal/mol

N=CCON[CH:3]([C:2](=S)C#[N:1])[OH:4]>>N=CCON[CH:3]=[O:4].S=[C:2]=C=[NH:1]
broken C2–C3, O4–H5; formed N1–H5
ΔE 42 ± 2 kcal/mol

N#CC(=S)[CH:1](O)[NH:2][O:3]CC=N>>N#CC(=S)[C:1](O)=[NH:2].N=CC[OH:3]
broken C1–H4, N2–O3; formed O3–H4
ΔE -33 ± 1 kcal/mol

N#CC(=S)[CH:1]([OH:2])[NH:3]OCC=N>>N#CC(=S)/[CH:1]=[N:3]/OCC=N.[OH2:2]
broken C1–O2, N3–H4; formed O2–H4
ΔE 2 ± 1 kcal/mol

N#CC(=S)[CH:1]([OH:2])[NH:3]OCC=N>>N#CC(=S)/[CH:1]=[N:3]\OCC=N.[OH2:2]
broken C1–O2, N3–H4; formed O2–H4
ΔE 5 ± 1 kcal/mol

N#CC(=S)[CH:1](O)[NH:2][O:3]CC=N>>N#CC(=S)[C:1](O)([NH2:2])[O:3]CC=N
broken C1–H4, N2–O3; formed C1–O3, N2–H4
ΔE -42 ± 1 kcal/mol

FC(F)C/C(C1CC1)=[N:1]/[OH:2]>>FC(F)C/C(C1CC1)=[NH+:1]/[O-:2]
broken O2–H3; formed N1–H3
ΔE 13 ± 1 kcal/mol

O/[N:1]=C(/CC(F)F)[CH:2]1[CH2:3][CH2:4]1>>O[NH:1]/C(CC(F)F)=[CH:2]\[CH:3]=[CH2:4]
broken C2–C4, C3–H5; formed N1–H5
ΔE 5 ± 1 kcal/mol

FC(F)C/C(=N/[OH:1])[CH:2]1C[CH2:3]1>>FC(F)C/C(N=[O:1])=[CH:2]/C[CH3:3]
broken O1–H4, C2–C3; formed C3–H4
ΔE 8 ± 1 kcal/mol

CCC=[C:1]1[CH2:2][P:3](C)[CH2:4]1>>CCC=[C:1]=[CH2:4].C[P:3]=[CH2:2]
broken C1–C2, P3–C4
ΔE 44 ± 1 kcal/mol

C(/C[SiH3:2])=N/[OH:1]>>C1=N[O:1][SiH2:2]C1.[H:3][H:4]
broken O1–H3, Si2–H4; formed O1–Si2, H3–H4
ΔE -4 ± 1 kcal/mol

O/[N:2]=C\[CH2:1][SiH3:3]>>O[N:2](C=[CH2:1])[SiH3:3]
broken C1–Si3; formed N2–Si3
ΔE 4 ± 1 kcal/mol

[SiH3][CH2:2]/[CH:1]=N\[OH:3]>>[N+](#[CH:1])[O-:3].[SiH3][CH3:2]
broken C1–C2, O3–H4; formed C2–H4
ΔE 33 ± 1 kcal/mol

[SiH3][CH2:1]/C=N\[OH:2]>>[H:3][H:4].[SiH3]/[CH:1]=C\N=[O:2]
broken C1–H3, O2–H4; formed H3–H4
ΔE 52 ± 1 kcal/mol